Lowest calculated barriers found (gas phase, no zero-point energy; products apart; from a machine-learned potential)

**CC(C)C(Br)CC[N+](=O)[O-]**

| product | barrier (kJ/mol) | reaction energy (kJ/mol) | kind |
|---|---|---|---|
| C=CC(Br)C(C)C.O=NO | 215 ± 3 | +78 ± 3 |  |
| CC1(C)ON(O)CCC1Br | 235 ± 9 | +22 ± 3 |  |
| CC(C)C(Br)C/C=[N+](\[O-])O | 272 ± 3 | +43 ± 3 | [1,3] hydrogen shift |
| CC(C)C(Br)CCON=O | 273 ± 3 | +5 ± 3 | [1,2] shift of a group |